Easiest computed reactions found for N#CCC#N, by partner (gas phase, electronic energies; relative to separate molecules; closed-shell steps only)

| partner | products | barrier (kcal/mol) | reaction energy (kcal/mol) |
|---|---|---|---|
| borane | BN=CCC#N | 1 ± 1 | -45 ± 1 |
| methylborane | CBN=CCC#N | 5 ± 1 | -43 ± 1 |
| hydroxyborane | N#CC/C=N/BO | 21 ± 1 | -35 ± 1 |
| formic acid | N#CCC(=N)OC=O | 21 ± 1 | -5 ± 1 |
| cyclopentadiene | N#CCC1=N[C@H]2C=C[C@@H]1C2 | 22 ± 1 | -9 ± 1 |
| aniline | N#CCC(=N)C1C=CC=CC1=N | 33 ± 1 | +14 ± 1 |
| 1,3-butadiene | C=CC(C)N=C=CC#N | 35 ± 1 | -1 ± 1 |
| boron trifluoride | N#CC/C(F)=N/B(F)F | 35 ± 1 | +10 ± 1 |
| hydrogen bromide | N#CCC(=N)Br | 35 ± 1 | -9 ± 1 |
| pyridine | N#CCC1=N[C@H]2C=C[C@@H]1N=C2 | 39 ± 1 | +11 ± 1 |
| hydrogen cyanide | N#CC=C=NC=N | 40 ± 1 | +13 ± 1 |
| hydrogen chloride | N#CCC(=N)Cl | 40 ± 1 | -8 ± 1 |
| 1-methoxybutadiene | CO/C=C\C(C)C(C#N)C#N | 41 ± 2 | -25 ± 1 |
| formonitrile oxide | N#CC(C#N)/C=N\O | 43 ± 1 | -28 ± 1 |
| hydrazine | N#CCC(=N)NN | 44 ± 1 | -22 ± 1 |
| methanethiol | CSC(=N)CC#N | 48 ± 1 | -15 ± 1 |
| ethanol | CCOC(=N)CC#N | 51 ± 1 | -18 ± 1 |
| phosphine | N#CCC(=N)P | 52 ± 1 | -11 ± 1 |